Computed activation energies (gas phase, no zero-point energy)

NO[C:2](F)(C#[CH:1])[S:3][CH2:4]N>>NO[C:2](F)=C=[CH2:1].N[CH:4]=[S:3]
broken C2–S3, C4–H5; formed C1–H5
Ea = 39 ± 1 kcal/mol

NCS[C:2](F)(C#[CH:1])[O:3][NH2:4]>>NCS[C:2](F)=C=[CH2:1].[O:3]=[NH:4]
broken C2–O3, N4–H5; formed C1–H5
Ea = 50 ± 1 kcal/mol

NC[S:5][C:3](F)(O[NH2:4])[C:2]#[CH:1]>>NC[S:5][C:2]1=[C:3](F)O[NH:4][CH2:1]1
broken C3–S5, N4–H6; formed C1–N4, C1–H6, C2–S5
Ea = 64 ± 1 kcal/mol

NOC(F)(SC[NH2:3])[C:2]#[CH:1]>>NOC1(F)SC[NH:3][CH:1]=[CH:2]1
broken N3–H4; formed C1–N3, C2–H4
Ea = 80 ± 2 kcal/mol